Isomers by computed energy, eV (gas phase, no zero-point energy; best shapes found; from a machine-learned potential)

C=C1O[C@]2(C)S[C@@H]2C1(C)C  0.00
C=C1OC(=C)C(C)(C)C1S  0.23 ± 0.03
C#CC(C)(C)C(S)C(C)=O  0.94 ± 0.03
C=C(C=S)OC(=C)C(C)C  1.07 ± 0.03

CC/N=C1\C=COCC1  0.00
C=C1OCC/C1=N/CC  0.29 ± 0.03
C=C=C(CCO)/N=C/C  1.21 ± 0.03
C#C/C(CCO)=N\CC  1.25 ± 0.03
C=C=C(CCO)/N=C\C  1.31 ± 0.03
C=NC(=C=CC)CCO  1.39 ± 0.03
C#C/C(=C\CO)NCC  1.50 ± 0.03

C=C(/C=C(/C)C(=O)OC)CC  0.00
C=C=CC(C)(C)C(=O)OCC  0.42 ± 0.02
C=C=CC(C)(CC)C(=O)OC  0.57 ± 0.02
C=C=C/C(C)=C(/OC)OCC  1.94 ± 0.02

N=CC=C=C(Cl)/C(F)=C/F  0.00
F/C=C(F)/C(Cl)=C1/C=[NH+][CH-]1  1.69 ± 0.09
F/C=C(F)/C(Cl)=C1/[C@@H]2N[C@H]12  1.79 ± 0.03
FC/C(F)=C(/Cl)C1=C2NC21  2.11 ± 0.03